Calculated reactions, lowest barriers found (electronic energies, gas phase; reactants and products apart; closed-shell steps only)

C#CS[C@](F)(CC)[C@H](C)OC
* C=C=S.CC/C(F)=C(/C)OC, reaction energy +33 ± 3 kJ/mol, barrier 187 ± 3 kJ/mol
* C#CS.CC/C(F)=C(/C)OC, reaction energy +99 ± 3 kJ/mol, barrier 242 ± 3 kJ/mol
* C#CS.C/C=C(\F)C(C)OC, reaction energy +94 ± 3 kJ/mol, barrier 251 ± 3 kJ/mol
* CC[C@@]1(F)S[C]CCO[C@H]1C, reaction energy +39 ± 3 kJ/mol, barrier 252 ± 3 kJ/mol
* CO[C@@H](C)[C@@]1(F)CCC[C]S1, reaction energy +34 ± 3 kJ/mol, barrier 262 ± 3 kJ/mol
* C/C=C(/F)CC.COC=C=S, reaction energy +60 ± 3 kJ/mol, barrier 277 ± 3 kJ/mol
* CC[C@@]1(F)S[C]CC[C@@H]1OC, reaction energy +40 ± 3 kJ/mol, barrier 280 ± 3 kJ/mol
* C/C=C1\O[C@@H](C)[C@@](F)(CC)S1, reaction energy -188 ± 3 kJ/mol, barrier 318 ± 3 kJ/mol

C[C@H](S)[C@H]1CCCCO1
* C/C=C1/CCCCO1.S, reaction energy +80 ± 3 kJ/mol, barrier 323 ± 3 kJ/mol
* C=CC1CCCCO1.S, reaction energy +98 ± 3 kJ/mol, barrier 330 ± 3 kJ/mol
* CC(S)/C=C/CCCO, reaction energy +68 ± 3 kJ/mol, barrier 343 ± 3 kJ/mol
* C1CCOCC1.CC=S, reaction energy +108 ± 3 kJ/mol, barrier 349 ± 3 kJ/mol
* C=CCC[C@@H](O)[C@H](C)S, reaction energy +58 ± 3 kJ/mol, barrier 353 ± 3 kJ/mol
* CCCCC(=O)C(C)S, reaction energy -5 ± 3 kJ/mol, barrier 393 ± 9 kJ/mol

CC(=O)N1CSCN1
* C=S.C=[NH+]/N=C(/C)[O-], reaction energy +181 ± 2 kJ/mol, barrier 192 ± 2 kJ/mol
* C=NN(CS)C(C)=O, reaction energy +32 ± 2 kJ/mol, barrier 214 ± 2 kJ/mol
* C=C(O)N1CSCN1, reaction energy +94 ± 2 kJ/mol, barrier 293 ± 2 kJ/mol

C=C1CN[SiH2]CN1
* CC1=NC[SiH2]NC1, reaction energy -25 ± 2 kJ/mol, barrier 238 ± 2 kJ/mol
* CC12CN1[SiH2]CN2, reaction energy +52 ± 2 kJ/mol, barrier 249 ± 2 kJ/mol
* [CH-]=C1CN[SiH2]C[NH2+]1, reaction energy +272 ± 2 kJ/mol, barrier 297 ± 2 kJ/mol
* C=C(C)NC[SiH]=N, reaction energy +94 ± 2 kJ/mol, barrier 302 ± 2 kJ/mol
* C=[SiH]NCC(C)=N, reaction energy +79 ± 2 kJ/mol, barrier 302 ± 2 kJ/mol
* C=CNC[SiH2]N=C, reaction energy +82 ± 2 kJ/mol, barrier 449 ± 2 kJ/mol

C=CCOC(O)(O)N(C)O
* C=CCOC(=O)O.CNO, reaction energy -7 ± 3 kJ/mol, barrier 141 ± 3 kJ/mol
* C=CCO.CN(O)C(=O)O, reaction energy -7 ± 3 kJ/mol, barrier 175 ± 3 kJ/mol
* C=CCOC(=O)N(C)O.O, reaction energy -13 ± 3 kJ/mol, barrier 177 ± 3 kJ/mol
* C[C@H]1CO[C@@](O)(N(C)O)O1, reaction energy -51 ± 3 kJ/mol, barrier 229 ± 3 kJ/mol
* C[C@H]1CO[C@](O)(N(C)O)O1, reaction energy -53 ± 3 kJ/mol, barrier 237 ± 3 kJ/mol
* C=CCOC(O)(O)N=C.O, reaction energy -79 ± 3 kJ/mol, barrier 263 ± 3 kJ/mol

CC1NSC1=O.O=C=NC1=CC1
* C[C@H]1NS[C@]12OC(=O)N=C1C[C@H]12, reaction energy -64 ± 4 kJ/mol, barrier 105 ± 4 kJ/mol
* C[C@H]1NS[C@@H]1OC1(N=C=O)C=C1, reaction energy +4 ± 4 kJ/mol, barrier 178 ± 4 kJ/mol
* C[C@H]1NS[C@@H]1O[C@H]1C=C1N=C=O, reaction energy +18 ± 4 kJ/mol, barrier 188 ± 4 kJ/mol

C=C1C(=C=O)C=C2NC12
* C=c1c[nH+][c-]cc1=C=O, reaction energy -71 ± 3 kJ/mol, barrier 60 ± 3 kJ/mol
* C[C@]12C(=C=O)[C@H]1C1=N[C@@H]12, reaction energy +170 ± 3 kJ/mol, barrier 267 ± 3 kJ/mol

CBCC1(C=C=CN)CS1
* CBCC1(/C=C/C=N)CS1, reaction energy -68 ± 3 kJ/mol, barrier 219 ± 3 kJ/mol
* CBC/C(C=S)=C/C=C/N, reaction energy -80 ± 3 kJ/mol, barrier 226 ± 9 kJ/mol
* C#CC=N.CBCC1CS1, reaction energy +112 ± 3 kJ/mol, barrier 434 ± 3 kJ/mol